Lowest calculated barriers found (gas phase, electronic energies; reactants and products apart; closed-shell steps only)

reaction, barrier, reaction energy (kJ/mol)
C[SiH2][C@]1(C)NO[C@]1(N)O -> C[SiH2]C(C)(NO)C(N)=O | 108 ± 3 | -106 ± 3
C[SiH2][C@]1(C)NO[C@]1(N)O -> C[SiH2]C(C)(NO)C(=N)O | 151 ± 3 | -53 ± 3
C[SiH2][C@]1(C)NO[C@]1(N)O -> C[SiH2]C1(C)NOC1=O.N | 158 ± 3 | -16 ± 3
C[SiH2][C@]1(C)NO[C@]1(N)O -> C[SiH2]C(C)=N.NC(=O)O | 165 ± 9 | -223 ± 3
CC/C=C(\F)C1(CC)C=N1 -> CC/C=C(\F)C(C#N)CC | 157 ± 9 | -172 ± 3
CC/C=C(\F)C1(CC)C=N1 -> CC/C=C(\F)C(=C=N)CC | 192 ± 3 | -77 ± 3
OC=C=CS -> O/C=C/C=S | 170 ± 1 | -94 ± 2
OC=C=CS -> O=C/C=C\S | 193 ± 1 | -113 ± 1
OC=C=CS -> C#CC=O.S | 199 ± 2 | 66 ± 2
OC=C=CS -> C#CC=S.O | 207 ± 1 | 57 ± 1
OC=C=CS -> C#CC(O)S | 245 ± 2 | 16 ± 2
C=CN[SiH2]C(=O)/C=C/C -> C=C/[NH+]=[SiH]/C([O-])=C\CC | 206 ± 3 | 146 ± 3
C=CN[SiH2]C(=O)/C=C/C -> C=CN[SiH2]/C=C/C.[C-]#[O+] | 233 ± 3 | 1 ± 3
C=CN[SiH2]C(=O)/C=C/C -> CCC1CC=N[SiH2]C1=O | 257 ± 3 | -41 ± 3
C=CN[SiH2]C(=O)/C=C/C -> C/C=C/C(=O)[SiH2]/N=C/C | 293 ± 3 | 11 ± 3
C=CO/C(CF)=C(\C)C(C)O -> C=C.C=C(C(=O)CF)C(C)O | 255 ± 9 | 29 ± 3
C=CO/C(CF)=C(\C)C(C)O -> C#C.C[C@@H](C(=O)CF)[C@H](C)O | 260 ± 3 | 82 ± 3
C=CO/C(CF)=C(\C)C(C)O -> CC(=C=CF)C(C)O.CC=O | 269 ± 3 | 79 ± 3
C=CO/C(CF)=C(\C)C(C)O -> C=CO/C(CF)=C(\C)C=C.O | 303 ± 3 | 44 ± 3
C=CO/C(CF)=C(\C)C(C)O -> C=COC(=C/F)/C(C)=C\C.O | 309 ± 3 | 58 ± 3
C/C(CS)=C(/N)C#N -> C=C(C)C(=N)C#N.S | 168 ± 2 | 79 ± 2
C/C(CS)=C(/N)C#N -> CC(CS)C(=N)C#N | 189 ± 2 | 10 ± 2
C/C(CS)=C(/N)C#N -> CC1(C(N)=C=N)CS1 | 275 ± 2 | 115 ± 2
C/C(CS)=C(/N)C#N -> C=C(CS)C(N)=C=N | 279 ± 2 | 131 ± 2
C/C(CS)=C(/N)C#N -> C[C@]1(CS)N2[C][C@@]21N | 337 ± 2 | 314 ± 2
C[C@H]1[C@H]2C[C@H](S)[C@@]12Br -> C=CC(C)/C(Br)=C/S | 217 ± 9 | -55 ± 2
O=C(Br)N=C=CO -> O=C=N/C(Br)=C\O | 96 ± 2 | -123 ± 2
O=C(Br)N=C=CO -> [O-]C=C=[N+]=C(O)Br | 152 ± 9 | 114 ± 2
O=C(Br)N=C=CO -> Br.O=C=NC#CO | 165 ± 2 | 82 ± 2
O=C(Br)N=C=CO -> OC#C/N=C(\O)Br | 183 ± 2 | 81 ± 2
O=C(Br)N=C=CO -> N#CC(O)C(=O)Br | 202 ± 2 | -121 ± 2
C=C(CF)CCl.OC1(Cl)CCC1 -> CC(CF)(CCl)OC1(Cl)CCC1 | 198 ± 4 | -67 ± 4
C=C(CF)CCl.OC1(Cl)CCC1 -> FCC(CCl)COC1(Cl)CCC1 | 226 ± 4 | -70 ± 4
CC1=C(C)C(Cl)=C(N)CO1 -> C=C(N)/C(Cl)=C(/C)C(C)=O | 117 ± 3 | 16 ± 3
CC1=C(C)C(Cl)=C(N)CO1 -> CC1=C(Cl)C(N)=COC1C | 203 ± 3 | 22 ± 3
CC1=C(C)C(Cl)=C(N)CO1 -> CC1=C(Cl)C(=N)COC1C | 304 ± 3 | 2 ± 3
CC1=C(C)C(Cl)=C(N)CO1 -> C=C1OCC(N)C(Cl)=C1C | 306 ± 3 | 18 ± 3
CC1=C(C)C(Cl)=C(N)CO1 -> CC1=C(C)C(Cl)C(=N)CO1 | 311 ± 3 | 9 ± 3
CC1=C(C)C(Cl)=C(N)CO1 -> CC1=C(Cl)[C@H](N)[C@H]2O[C@@]12C | 335 ± 3 | 49 ± 3
CC1=C(C)C(Cl)=C(N)CO1 -> CC1=C(C)[C-](Cl)C([NH3+])=CO1 | 342 ± 3 | 270 ± 3
CN1NC=C1P.O=CCC(O)O -> CN1N[C@H]([C@H](O)CC(O)O)C1=P | 126 ± 4 | -116 ± 4
CN1NC=C1P.O=CCC(O)O -> CN1NC=C1POCCC(O)O | 237 ± 4 | -100 ± 4
CC/C(N)=N/N.Cc1[pH]ncc1Cl -> CCC(=N)N(N)[C@]1(Cl)C=NP[C@H]1C | 166 ± 4 | -7 ± 4
CC/C(N)=N/N.Cc1[pH]ncc1Cl -> CC/C(N)=N/N[C@]1(C)PN=C[C@H]1Cl | 209 ± 4 | -42 ± 4
CC/C(N)=N/N.Cc1[pH]ncc1Cl -> CC/C(=N/N)N[C@]1(C)PN=C[C@H]1Cl | 228 ± 4 | 1 ± 4